Calculated relative energies of isomers, kJ/mol (gas phase, electronic energies; best shapes found; from a machine-learned potential)

| isomer | energy |
|---|---|
| CC[C@@]1(C)ON[C@@]1(S)Cl | 0 |
| CC[C@@]1(C)O[NH2+][C@@]1([S-])Cl | 64 ± 3 |
| CCC(C)(O[NH-])C(=[SH+])Cl | 187 ± 9 |

| isomer | energy |
|---|---|
| O=C=C1B/C1=C/F | 0 |
| BC(=C=O)C#CF | 56 ± 2 |
| OC1=C(C#CF)B1 | 109 ± 2 |
| BOC#CC#CF | 123 ± 2 |
| B=C(C#CF)C=O | 173 ± 2 |

| isomer | energy |
|---|---|
| CC(C)C1=CCCS1 | 0 |
| C/C=C\C(=S)C(C)C | 66 ± 2 |
| C=C/C=C(\S)C(C)C | 69 ± 2 |

| isomer | energy |
|---|---|
| O=C1CCN=C(S)O1 | 0 |
| O=CN1CCC(=O)S1 | 10 ± 2 |
| O=C1CC=NC(S)O1 | 31 ± 2 |
| O=C1CCN=CSO1 | 98 ± 2 |
| O=C1CCN2SC2O1 | 104 ± 2 |
| O=C1CCN(C=S)O1 | 145 ± 2 |

| isomer | energy |
|---|---|
| O=C1SCC=C1O | 0 |
| O=C1CSC=C1O | 31 ± 2 |
| O=C/C(O)=C\C=S | 115 ± 2 |
| O=C=C(O)C1CS1 | 193 ± 2 |

| isomer | energy |
|---|---|
| CC1=NCC=CN1 | 0 |
| CC1=NC=CCN1 | 5 ± 2 |
| CC1=NCCC=N1 | 14 ± 2 |
| CC1=NCC2CN12 | 78 ± 2 |
| C=C/N=C(/C)N=C | 108 ± 2 |
| C=C1NCC2CN12 | 124 ± 2 |

| isomer | energy |
|---|---|
| C[C@@H]1[C@@H](Cl)SCCN1C | 0 |
| CCN(C)C(C)C(=S)Cl | 64 ± 3 |
| C/C(=C\Cl)N(C)CCS | 65 ± 3 |
| C=CN(C)[C@H](C)[C@H](S)Cl | 68 ± 3 |
| C=CS[C@H](Cl)[C@@H](C)NC | 72 ± 3 |
| CC(CCl)N(C)CC=S | 84 ± 3 |
| C=CC(Cl)SCCNC | 84 ± 3 |
| CC(C=S)N(C)CCCl | 86 ± 3 |

| isomer | energy |
|---|---|
| C/C=C(\CC)CCC(N)=S | 0 |
| C=C1[C@@H](C)C[C@H](N)S[C@@H]1C | 1 ± 3 |
| C/C=C(/CC)CCC(N)=S | 2 ± 3 |
| C=C(CC)C(C)SC(C)=N | 38 ± 3 |
| C=C(N)SC(C)C(=C)CC | 72 ± 3 |

| isomer | energy |
|---|---|
| CC[Si]1(C)CCNC1 | 0 |
| C=NC[Si](C)(C)CC | 29 ± 2 |
| C/C=[Si](/C)CCNC | 169 ± 2 |
| C/C=[Si](\C)CCNC | 170 ± 2 |
| CCN/C=[Si](/C)CC | 171 ± 2 |
| CC/[Si](C)=C/CNC | 173 ± 2 |
| C=[Si](CC)CCNC | 176 ± 2 |
| C/C=[Si](\C)CNCC | 183 ± 2 |
| C/C=[Si](/C)CNCC | 184 ± 2 |
| C=[Si](CC)CNCC | 186 ± 2 |

| isomer | energy |
|---|---|
| NCC1(N)NC(=O)C1=O | 0 |
| N#C/C(OO)=C(/N)CN | 264 ± 3 |
| N=C1OO/C1=C(\N)CN | 316 ± 3 |